Calculated start, saddle point and product (gas phase, no zero-point energy; ±2 kJ/mol)

C=C(SSC)C(C)S → C=S.CC(=S)C(C)S

Start (Å)
C -1.559 0.131 -1.283
C -0.526 -0.391 -0.616
S -0.835 -1.888 0.290
S 0.363 -1.794 1.928
C -0.590 -0.738 3.041
C 0.881 0.146 -0.679
C 1.297 0.590 -2.074
S 1.124 1.472 0.555
H -1.426 0.961 -1.963
H -2.556 -0.269 -1.172
H -1.576 -1.163 3.201
H -0.657 0.265 2.631
H -0.043 -0.710 3.982
H 1.563 -0.628 -0.328
H 0.677 1.410 -2.432
H 1.205 -0.242 -2.772
H 2.329 0.933 -2.059
H 0.269 2.335 -0.009

Saddle point (Å), 169 kJ/mol above the start
C -1.338 0.194 0.003
C -0.245 -0.632 -0.387
S -0.383 -2.248 0.030
S 0.140 -1.733 2.254
C -0.993 -0.563 2.623
C 1.100 -0.044 -0.737
C 1.139 0.422 -2.188
S 1.603 1.296 0.404
H -1.270 1.258 -0.207
H -2.322 -0.235 -0.147
H -2.011 -0.845 2.869
H -1.233 0.081 1.235
H -0.616 0.372 3.022
H 1.851 -0.817 -0.582
H 0.392 1.198 -2.361
H 0.920 -0.414 -2.851
H 2.121 0.824 -2.431
H 1.083 2.305 -0.304

Product (Å), 104 kJ/mol from the start
C -1.673 0.261 -0.491
C -0.520 -0.685 -0.625
S -0.722 -2.288 -0.782
S 0.651 -1.760 2.675
C -0.214 -0.615 3.402
C 0.873 -0.096 -0.661
C 1.201 0.397 -2.068
S 1.155 1.208 0.583
H -1.530 1.144 -1.118
H -2.605 -0.231 -0.750
H -0.876 -0.841 4.232
H -1.724 0.612 0.540
H -0.162 0.420 3.077
H 1.570 -0.883 -0.380
H 0.509 1.180 -2.380
H 1.127 -0.430 -2.773
H 2.211 0.801 -2.093
H 0.666 2.222 -0.143

Changing bonds at start, saddle and product (Å; atoms numbered as listed): S3-S4 2.03, 2.34, 3.76; C5-H12 1.09, 1.55, 3.46; C1-H12 4.02, 1.24, 1.09


C=C(NC(C)OC)SC → C=C(/N=C\C)SC.CO (loss of methanol)

Start (Å)
C -0.105 -2.076 -0.498
C -0.904 -1.019 -0.695
N -0.560 0.333 -0.585
C 0.694 0.783 -0.057
C 0.862 0.414 1.407
O 1.765 0.303 -0.862
C 2.960 1.031 -0.690
S -2.582 -1.275 -1.190
C -3.456 -0.375 0.109
H -0.532 -3.066 -0.502
H 0.958 -1.955 -0.363
H -0.883 0.868 -1.377
H 0.676 1.876 -0.142
H 0.868 -0.662 1.545
H 0.040 0.838 1.981
H 1.793 0.823 1.794
H 3.426 0.840 0.279
H 3.642 0.716 -1.474
H 2.781 2.107 -0.785
H -3.170 0.673 0.119
H -4.516 -0.459 -0.119
H -3.257 -0.825 1.078

Saddle point (Å), 238 kJ/mol above the start
C -0.122 -2.186 -0.856
C -0.892 -1.093 -0.752
N -0.414 0.240 -0.712
C 0.387 0.616 0.321
C 0.564 -0.122 1.607
O 1.847 0.389 -0.731
C 2.728 1.481 -0.922
S -2.646 -1.280 -0.884
C -3.222 -0.027 0.273
H -0.567 -3.168 -0.890
H 0.953 -2.093 -0.930
H 0.752 0.345 -1.309
H 0.513 1.694 0.400
H 0.592 -1.195 1.458
H -0.282 0.121 2.254
H 1.474 0.210 2.102
H 3.483 1.484 -0.137
H 3.226 1.374 -1.885
H 2.191 2.434 -0.907
H -2.742 0.922 0.050
H -4.295 0.064 0.120
H -3.031 -0.320 1.303

Product (Å), 34 kJ/mol from the start
C 0.524 -2.430 0.228
C 0.019 -1.228 -0.063
N 0.614 -0.017 0.348
C 0.564 0.351 1.568
C -0.114 -0.327 2.715
O 2.019 1.646 -1.602
C 1.311 1.580 -2.820
S -1.297 -1.061 -1.218
C -2.295 0.210 -0.417
H 0.063 -3.323 -0.162
H 1.425 -2.518 0.820
H 1.546 1.098 -0.960
H 1.075 1.286 1.793
H -0.753 -1.142 2.388
H -0.691 0.406 3.277
H 0.639 -0.729 3.394
H 1.940 2.010 -3.595
H 1.070 0.552 -3.101
H 0.377 2.148 -2.783
H -1.740 1.139 -0.324
H -3.152 0.367 -1.067
H -2.647 -0.126 0.557

Bond lengths, start to saddle to product (Å; atoms in order): N3-H12 1.01, 1.31, 1.96; C4-O6 1.42, 1.81, 3.72; O6-H12 2.76, 1.24, 0.97


C#CCC(C)ON → C#CCC=C.NO

Start (Å)
C 1.324 0.221 2.975
C 1.159 -0.249 1.877
C 0.933 -0.819 0.552
C -0.284 -0.230 -0.151
C -0.591 -0.961 -1.441
O 0.050 1.132 -0.397
N -1.144 1.841 -0.752
H 1.479 0.632 3.940
H 1.809 -0.651 -0.076
H 0.797 -1.897 0.639
H -1.146 -0.259 0.519
H 0.287 -0.959 -2.089
H -1.412 -0.473 -1.959
H -0.876 -1.993 -1.241
H -0.899 2.310 -1.618
H -1.202 2.572 -0.050

Saddle point (Å), 299 kJ/mol above the start
C 0.885 0.440 2.912
C 0.764 -0.254 1.934
C 0.587 -1.106 0.762
C -0.471 -0.624 -0.188
C -0.573 -1.158 -1.492
O 0.339 0.984 -0.780
N -0.605 2.067 -0.731
H 0.998 1.048 3.775
H 1.528 -1.210 0.222
H 0.297 -2.109 1.087
H -1.322 -0.118 0.251
H -0.006 0.131 -1.628
H -1.547 -1.169 -1.959
H 0.112 -1.945 -1.776
H -0.491 2.543 -1.620
H -0.210 2.699 -0.040

Product (Å), 71 kJ/mol from the start
C 1.003 0.617 2.408
C 0.690 -0.321 1.719
C 0.301 -1.465 0.892
C -0.628 -1.092 -0.230
C -0.422 -1.443 -1.499
O 0.496 1.790 -1.309
N -0.581 2.199 -0.449
H 1.293 1.429 3.027
H 1.194 -1.945 0.489
H -0.192 -2.198 1.537
H -1.500 -0.510 0.039
H 0.286 0.863 -1.462
H -1.130 -1.179 -2.272
H 0.452 -2.008 -1.793
H -0.843 3.105 -0.819
H -0.134 2.373 0.446

Bond lengths, start to saddle to product (Å; atoms in order): C4-O6 1.42, 1.90, 3.28; C5-H12 1.09, 1.41, 2.41; O6-H12 2.70, 1.25, 0.96